Loss of hydrogen: 11 computed examples (gas phase, no zero-point energy; closed-shell steps only; from a machine-learned potential)

barrier in kJ/mol
COC=C=C(C)O → COC#CC(C)=O.[H][H]: 312 ± 1
C=C=C(O)CP → C#CC(=O)CP.[H][H]: 303 ± 2
C[SiH2]/N=C\SC → C[SiH]1CSC=N1.[H][H]: 285 ± 2
C/N=C(\N)OC(C)C → C=NC(=N)OC(C)C.[H][H]: 269 ± 2
CBC(=O)N=N → C[B-]1(C#[O+])N=N1.[H][H]: 187 ± 2
CC1=NSC(C)N1 → Cc1nsc(C)n1.[H][H]: 357 ± 9
CC(C)(C)C1=[O+]C([N+](=O)[O-])C=C1 → CC1(C)CC12C=CC([N+](=O)[O-])=[O+]2.[H][H]: 327 ± 4
CCC([SiH3])CCN → CCC1CCN[SiH2]1.[H][H]: 191 ± 2
FC1=C(Br)NC1 → FC1=C(Br)N=C1.[H][H]: 354 ± 2
CC(CN)C[SiH3] → CC1CN[SiH2]C1.[H][H]: 211 ± 2
CPNCC(C)(N)F → CP1NCC(C)(F)N1.[H][H]: 339 ± 2